Computed reactions, easiest found (gas phase, no zero-point energy; products apart; from a machine-learned potential)

CC/C=C(\C#CN=O)CO
* C/C=C/C(=C=CN=O)CO, barrier 180 ± 3 kJ/mol, energy change -42 ± 3 kJ/mol  ([1,5] hydrogen shift)
* C/C=C\C(=C=CN=O)CO, barrier 182 ± 3 kJ/mol, energy change -35 ± 3 kJ/mol  ([1,5] hydrogen shift)
* C=O.CCC=C=C=CN=O, barrier 205 ± 3 kJ/mol, energy change 79 ± 3 kJ/mol  (loss of formaldehyde)
* O=NC=C=C(CO)C1CC1, barrier 249 ± 9 kJ/mol, energy change -6 ± 3 kJ/mol
* CC/C=C1\C(=C=NO)C1O, barrier 269 ± 9 kJ/mol, energy change 27 ± 3 kJ/mol
* C=CC(=C=C(C)N=O)CO, barrier 303 ± 3 kJ/mol, energy change -53 ± 3 kJ/mol  ([1,5] shift of a group)
* CCCC1(C#CN=O)CO1, barrier 314 ± 3 kJ/mol, energy change 62 ± 3 kJ/mol